Isomers by computed energy, kJ/mol (gas phase, no zero-point energy; best shapes found; ±2 kJ/mol)

isomer,energy
CCNC1CNPO1,0
NCC1NCCPO1,17
NC/C=N/CCPO,50
NCCNCCP=O,59
N/C=C/NCCPO,68
C=NC(CN)OPC,89
N/C=C\OPCCN,97
[NH3+]C[C-]1NCCPO1,300